Calculated reactions, lowest barriers found (electronic energies, gas phase; reactants and products apart; ±2 kJ/mol)

reaction, barrier, reaction energy (kJ/mol)
N#CCC=C=O.[SiH4]>>N#CCC([SiH3])C=O,111,-134
N#CCC=C=O.[SiH4]>>N#CC/C=C/O[SiH3],128,-188
N#CCC=C=O.[SiH4]>>O=C=CC/C=N/[SiH3],214,-90
N#CCC=C=O.[SiH4]>>N#CCC([SiH3])=C=O.[H][H],262,-7
N#CCC=C=O.[SiH4]>>OC1=CC/C1=N/[SiH3],270,-64
NN.O=C=CC1CO1>>NN/C(O)=C/C1CO1,89,-85
C=[N+](C)[O-].CC#CC=C=O>>CC#C/C=C1\OCN(C)O1,11,-101
C=[N+](C)[O-].CC#CC=C=O>>CC1=C(C=C=O)CN(C)O1,57,-197
C=[N+](C)[O-].CC#CC=C=O>>CC#CC(=C=O)CN(C)O,90,-89
C=[N+](C)[O-].CC#CC=C=O>>CN(O)CCC#CC=C=O,172,-82